Lowest calculated barriers found (gas phase, no zero-point energy; machine-learned potential, ±0.7 kcal/mol)

Reactions of Nc1ccc(/C=C\S)cc1

| product | barrier (kcal/mol) | reaction energy (kcal/mol) |
|---|---|---|
| NC1=CC/C(=C\C=S)C=C1 | 34.7 | +24.6 |